Calculated reactions (gas phase, no zero-point energy; ±3 kJ/mol)

reactant: CC([C@H]1C=C[C@H]1[NH2:2])=[C:1]=O
product: CC1=[C:1]([O-])[NH2+:2][C@@H]2C=C[C@H]12
bonds: formed C1-N2
barrier: 15 kJ/mol
reaction energy: 13 kJ/mol

reactant: CC(=C=O)[C@H:1]1C=C[C@H:2]1N
product: CC(=C=O)/[CH:1]=C\C=[CH:2]\N
bonds: broken C1-C2
barrier: 103 kJ/mol
reaction energy: -70 kJ/mol

reactant: CC(=[C:1]=O)[C@H:2]1C=C[C@H:3]1[NH2:4]
product: C/C([CH:1]=O)=[CH:2]/C=C\[CH:3]=[NH:4]
bonds: broken C2-C3, N4-H5; formed C1-H5
barrier: 186 kJ/mol
reaction energy: -82 kJ/mol

reactant: C[C:1](=[C:2]=O)[C@H:3]1C=C[C@H:4]1[NH2:5]
product: C[C@@H:1]1[C:2](=O)[C@H:3]1/C=C\[CH:4]=[NH:5]
bonds: broken C3-C4, N5-H6; formed C1-H6, C2-C3
barrier: 262 kJ/mol
reaction energy: 22 kJ/mol